Calculated start, saddle point and product (gas phase, no zero-point energy; ±0.6 kcal/mol)

CC(=C=S)C1CN1O → C/C(C=S)=C/CN=O

15
reactant, positions in Å
C -0.29 -1.62 -1.13
C -0.58 -0.48 -0.18
C -1.68 0.23 -0.26
S -2.98 1.09 -0.36
C 0.44 -0.16 0.85
C 0.51 1.17 1.49
N 1.54 0.79 0.51
O 1.37 1.44 -0.74
H -0.20 -2.55 -0.57
H -1.08 -1.73 -1.86
H 0.65 -1.44 -1.64
H 0.82 -1.02 1.39
H 0.86 1.27 2.50
H -0.20 1.92 1.16
H 0.43 1.36 -0.98

15
transition state, 26.6 kcal/mol above the reactant
C -0.50 -1.77 -0.95
C -0.46 -0.46 -0.22
C -1.01 0.65 -0.85
S -2.34 1.34 -1.37
C 0.35 -0.29 0.90
C 0.58 1.02 1.58
N 1.56 1.18 0.51
O 1.08 1.93 -0.45
H -0.06 -2.56 -0.33
H -1.54 -2.03 -1.18
H 0.05 -1.72 -1.88
H 0.91 -1.14 1.26
H 1.05 0.92 2.55
H -0.22 1.75 1.55
H 0.13 1.41 -0.92

15
product, -13.8 kcal/mol relative to the reactant
C -0.88 -1.83 -0.69
C -0.49 -0.46 -0.23
C -1.15 0.69 -0.84
S -2.30 0.60 -1.99
C 0.47 -0.29 0.70
C 0.96 1.02 1.24
N 2.20 1.40 0.48
O 2.08 2.44 -0.12
H -0.32 -2.59 -0.15
H -1.95 -1.99 -0.52
H -0.71 -1.94 -1.76
H 0.97 -1.17 1.09
H 1.29 0.89 2.28
H 0.25 1.83 1.18
H -0.83 1.67 -0.50

Bond lengths, start to saddle to product (Å; atoms in order): C5–N7 1.49, 1.94, 2.43; O8–H15 0.97, 1.18, 3.03; C3–H15 2.50, 1.37, 1.09